Calculated reactions, lowest barriers found (electronic energies, gas phase; reactants and products apart)

# CC(C)(N)CS.O=CC(=O)CO

| product | barrier (kJ/mol) | reaction energy (kJ/mol) | kind |
|---|---|---|---|
| CC(C)(N)CSC(O)C(=O)CO | 141 ± 4 | -79 ± 4 | addition |
| CC(C)(N)CSO/C=C(\O)CO | 168 ± 9 | 31 ± 4 | addition |
| CC(C)(CS)NC=O.O=CCO | 233 ± 4 | -61 ± 4 |  |
| CC(C)(N)CSC(=O)C=O.CO | 259 ± 4 | -12 ± 4 |  |
| CC(C)(N)CSC=O.O=CCO | 268 ± 4 | -24 ± 4 |  |
| CC(C)(N)[C@H](S)[C@H](O)C(=O)CO | 319 ± 4 | -88 ± 4 | addition |
| CC(C)(N)[C@H](S)[C@@](O)(C=O)CO | 330 ± 4 | -51 ± 4 | addition |